Computed reactions, easiest found (gas phase, electronic energies; relative to separate molecules; products apart, ions in contact; closed-shell steps only; machine-learned potential)

Reactions of CN=[N+]=[N-].ClCc1ccc[nH]1
→ CN1N=N[C@]2(CCl)NC=C[C@H]12: barrier 115 ± 3 kJ/mol   energy change -36 ± 3 kJ/mol
→ CN1N=N[C@H]2NC(CCl)=C[C@H]21: barrier 120 ± 3 kJ/mol   energy change -34 ± 3 kJ/mol

Reactions of CSC(=O)C[N+](=O)[O-]
→ CSC(=O)/C=[N+](/[O-])O: barrier 244 ± 2 kJ/mol   energy change +18 ± 2 kJ/mol
→ C=[N+]([O-])OC(=O)SC: barrier 252 ± 2 kJ/mol   energy change +54 ± 2 kJ/mol
→ CS(=O)C(=O)CN=O: barrier 258 ± 3 kJ/mol   energy change +82 ± 2 kJ/mol
→ CSC(=O)CON=O: barrier 283 ± 2 kJ/mol   energy change -6 ± 2 kJ/mol
→ C=C=O.C[S-].O=[N+]=O: barrier 327 ± 9 kJ/mol   energy change +312 ± 9 kJ/mol

Reactions of C/C=C\CCCOC
→ C=CCC.C=COC: barrier 250 ± 8 kJ/mol   energy change +90 ± 1 kJ/mol